Computed reactions and barriers (electronic energies, gas phase; products apart; ±3 kJ/mol)

reactant: C=CC(c1ccncc1)[NH:1]/C=C\C#[N:2]
product: C=CC(c1ccncc1)/[N:1]=C/C=C=[NH:2]
bonds: broken N1–H3; formed N2–H3
barrier: 216 kJ/mol
reaction energy: 100 kJ/mol

* * *

reactant: CCC(Br)C(N(C)[OH:2])=[CH2:1]
product: CCC(Br)/C(=[N+](\C)[O-:2])[CH3:1]
bonds: broken O2–H3; formed C1–H3
barrier: 116 kJ/mol
reaction energy: -29 kJ/mol

reactant: C=C(N(C)O)[CH:1]([Br:2])[CH2:3]C
product: C=C(N(C)O)/[CH:1]=[CH:3]/C.[BrH:2]
bonds: broken C1–Br2, C3–H4; formed Br2–H4
barrier: 206 kJ/mol
reaction energy: 72 kJ/mol

reactant: C=C(C(Br)CC)[N:1]([CH3:2])[OH:3]
product: C=C(C(Br)CC)[N:1]=[CH2:2].[OH2:3]
bonds: broken N1–O3, C2–H4; formed O3–H4
barrier: 241 kJ/mol
reaction energy: -97 kJ/mol

reactant: CCC(Br)[C:2](N(C)[OH:3])=[CH2:1]
product: CC[C@H](Br)[C@@:2]1([CH3:1])N(C)[O:3]1
bonds: broken O3–H4; formed C1–H4, C2–O3
barrier: 265 kJ/mol
reaction energy: 2 kJ/mol